Isomers, calculated energies in kcal/mol (electronic energies, gas phase; best shapes found; machine-learned potential, ±0.7 kcal/mol)

isomer,energy
C=COCC(=O)SCC=S,0.0
C=COCC(=O)S/C=C/S,0.1
C=COCC(=O)C(S)C=S,7.0
C=CO/C=C(/O)S/C=C/S,20.4